Computed reactions, easiest found (gas phase, no zero-point energy; products apart, ions in contact; closed-shell steps only; machine-learned potential)

reactant: C=C[C@@H](C)[C@H](C)[C@H](C)O
product: C/C=C\C.C=CC(C)O
barrier: 63 ± 1 kcal/mol
reaction energy: 22 ± 1 kcal/mol

reactant: C=C[C@@H](C)[C@H](C)[C@H](C)O
product: C[C@H]1[C@H](C)[C@@H](O)C[C@H]1C
barrier: 76 ± 2 kcal/mol
reaction energy: -17 ± 1 kcal/mol

reactant: C=C[C@@H](C)[C@H](C)[C@H](C)O
product: C.C=C[C@@H](C)[C@H](C)C=O
barrier: 88 ± 1 kcal/mol
reaction energy: 11 ± 1 kcal/mol

reactant: C=C[C@@H](C)[C@H](C)[C@H](C)O
product: C[C@@H]1[C@@H](C)[C@@](C)(O)[C@H]1C
barrier: 90 ± 1 kcal/mol
reaction energy: -5 ± 1 kcal/mol

reactant: C=C[C@@H](C)[C@H](C)[C@H](C)O
product: C[C@@H]1CC[C@@](C)(O)[C@H]1C
barrier: 97 ± 1 kcal/mol
reaction energy: -21 ± 1 kcal/mol

reactant: C=C(CCO)C1(C)CNO1
product: C=C(CCO)C(C)=O.C=N
barrier: 40 ± 2 kcal/mol
reaction energy: -32 ± 1 kcal/mol

reactant: C=C(CCO)C1(C)CNO1
product: C=C(C)C1(C)CNO1.C=O
barrier: 45 ± 1 kcal/mol
reaction energy: 20 ± 1 kcal/mol

reactant: C=C(CCO)C1(C)CNO1
product: C=CC(=C)C1(C)CNO1.O
barrier: 67 ± 1 kcal/mol
reaction energy: 13 ± 1 kcal/mol

reactant: O=CCOCl
product: [Cl-].[O+]#CCO
barrier: 52 ± 1 kcal/mol
reaction energy: 30 ± 2 kcal/mol

reactant: O=CCOCl
product: O/C=C/OCl
barrier: 69 ± 1 kcal/mol
reaction energy: 7 ± 1 kcal/mol

reactant: CNC12N=C1N2
product: [C-]#[N+]C(=N)NC
barrier: 1 ± 1 kcal/mol
reaction energy: -48 ± 1 kcal/mol

reactant: CNC12N=C1N2
product: CN[C]NC#N
barrier: 22 ± 1 kcal/mol
reaction energy: -37 ± 1 kcal/mol

reactant: C=C(NC)C(=N)N(C)S
product: CNC1(C)SN(C)C1=N
barrier: 28 ± 1 kcal/mol
reaction energy: 0 ± 1 kcal/mol

reactant: C=C(NC)C(=N)N(C)S
product: C/N=C(/C)C(=N)N(C)S
barrier: 67 ± 1 kcal/mol
reaction energy: -2 ± 1 kcal/mol

reactant: CC(C)(C)[C@@]12C[C@@H]1CO2
product: C=CCC(=O)C(C)(C)C
barrier: 36 ± 2 kcal/mol
reaction energy: -32 ± 1 kcal/mol

reactant: CC(C)(C)[C@@]12C[C@@H]1CO2
product: C=O.CC(C)(C)C1=CC1
barrier: 66 ± 1 kcal/mol
reaction energy: 31 ± 1 kcal/mol

reactant: CC(C)(C)[C@@]12C[C@@H]1CO2
product: CC(C)(C)C1=CCOC1
barrier: 90 ± 2 kcal/mol
reaction energy: -27 ± 1 kcal/mol